Isomers, calculated energies in kJ/mol (gas phase, electronic energies; best shapes found)

isomer,energy
C#CC(=O)OCCC,0
CCCOC=C=C=O,25 ± 1
OC1=C=CCCCO1,64 ± 1

---

isomer,energy
COC1=C(Br)CCCB1,0
C=CBC(OC)C(=C)Br,124 ± 3
C=[O+]C1=C(Br)CCC[BH2-]1,227 ± 3